Isomers by computed energy, kcal/mol (gas phase, no zero-point energy; best shapes found; from a machine-learned potential, ±0.6 kcal/mol)

isomer,energy
CC1(F)C=NCN1,0.0
C=C1NCNC1F,8.8
C=NC(F)C(C)=N,14.8
CC1=C(F)NCN1,15.7
FCC1=CNCN1,16.4
C=NC(=C)C(N)F,16.8
C=NC(F)C(=C)N,17.2

isomer,energy
C[C@H](Cl)[C@](O)(O[SiH2]N)C(=N)O,0.0
C[C@H](Cl)[C@]1(O)ON[SiH2]N[C@@H]1O,56.2
C[C@H](Cl)[C@](O)(ON[SiH3])C(N)=O,63.2
C[C@H](Cl)[C@](O)(ON[SiH3])C(=N)O,79.2

isomer,energy
[O-]CC(Cl)Cc1ccccc1,0.0
OC[C-](Cl)Cc1ccccc1,21.0
Cl[CH-]COCc1ccccc1,35.6
Cl[C@H]1CO[C@H]2C=C[CH-]C(=C2)C1,42.7

isomer,energy
CC(C)(C)OC(=O)C(N)CBr,0.0
CC(C)(C)O[C@]1(O)N[C@@H]1CBr,38.1
CC(C)(C)O[C@]1(O)[C@H](N)[C@H]1Br,41.3
CC(C)(C)OC(=O)C([NH3+])[CH-]Br,59.7

isomer,energy
C/C(=C/Br)CCC(=O)O,0.0
C[C@@]12CC[C@@H](O[C@@H]1Br)O2,10.0
C=C1CC[C@H](O)O[C@@H]1Br,16.2
C=C(CC)C(Br)OC=O,17.0
C=C(CCC=O)C(O)Br,22.3

isomer,energy
C[C@]1([C@H](S)C(O)O)S[C@H]1O,0.0
C[C@H](C(=S)C(O)O)[C@@H](O)S,2.0
C/C(=C(/S)C(O)O)C(O)S,5.1

isomer,energy
C=NC(=O)C(=N)OCC#N,0.0
C=NC1=C(N=O)COC1=N,45.1
C/N=C1\ON=C1COC#N,60.8
C=NC12ON=C1COC2=N,66.1

isomer,energy
CC(=N)[C@H](O)[C@H](C)F,0.0
C/C(F)=C\C(C)(N)O,2.6
C=C(N)[C@H](O)[C@H](C)F,4.5
C[C@H]1O[C@H]1[C@](C)(N)F,11.8
C[C@H](F)[C@H]1O[C@]1(C)N,12.2

isomer,energy
ClC1[C-]=COC1,0.0
C#CC(Cl)C[O-],5.2
[CH-]=C=C(Cl)CO,5.8
[CH-]=C1OCC1Cl,21.1

isomer,energy
CNC(F)C(=O)CO,0.0
CC(NF)C(=O)CO,39.8
C/C(NF)=C(/O)CO,49.3
C[C@H]1N(F)[C@@]1(O)CO,58.5